Easiest reactions found, calculated (electronic energies, gas phase; products apart; closed-shell steps only)

Start: COC[C@H]1CC[C@@H](CCl)C1
- C=C1CCC(COC)C1.Cl: activation energy 252 ± 3 kJ/mol   ΔE = 73 ± 3 kJ/mol  (loss of hydrogen chloride)
- C=C1CCC(CCl)C1.CO: activation energy 308 ± 3 kJ/mol   ΔE = 63 ± 3 kJ/mol  (loss of methanol)
- C=O.C[C@H]1CC[C@@H](CCl)C1: activation energy 368 ± 9 kJ/mol   ΔE = 38 ± 3 kJ/mol  (loss of formaldehyde)
- C.O=C[C@@H]1CC[C@@H](CCl)C1: activation energy 392 ± 3 kJ/mol   ΔE = -6 ± 3 kJ/mol  (loss of methane)

Start: CN1[C@](C)(N)[C@@]1(C)S
- CNC(C)(N)C(C)=S: activation energy 117 ± 2 kJ/mol   ΔE = -51 ± 2 kJ/mol

Start: OCC1CCCC1
- C=C1CCCC1.O: activation energy 306 ± 1 kJ/mol   ΔE = 40 ± 1 kJ/mol  (loss of water)
- O=CC1CCCC1.[H][H]: activation energy 380 ± 1 kJ/mol   ΔE = 97 ± 1 kJ/mol  (loss of hydrogen)
- C1CCCC1.C=O: activation energy 389 ± 1 kJ/mol   ΔE = 83 ± 1 kJ/mol  (loss of formaldehyde)
- C1C[C@H]2C[C@H]2C1.O: activation energy 449 ± 8 kJ/mol   ΔE = 63 ± 1 kJ/mol  (loss of water)
- CCC1CCOC1: activation energy 456 ± 1 kJ/mol   ΔE = 25 ± 1 kJ/mol

Start: CC[C@H]1CC[C@H](Cl)C1
- CCC1CC=CC1.Cl: activation energy 219 ± 2 kJ/mol   ΔE = 78 ± 2 kJ/mol  (loss of hydrogen chloride)
- CCC1C=CCC1.Cl: activation energy 236 ± 2 kJ/mol   ΔE = 78 ± 2 kJ/mol  (loss of hydrogen chloride)

Start: NCC1CCCC1
- C=C1CCCC1.N: activation energy 317 ± 2 kJ/mol   ΔE = 51 ± 2 kJ/mol  (loss of ammonia)
- C1CCCC1.C=N: activation energy 440 ± 2 kJ/mol   ΔE = 95 ± 2 kJ/mol
- NC1CCCCC1: activation energy 464 ± 2 kJ/mol   ΔE = -33 ± 2 kJ/mol

Start: CN1CCBC(=O)C(N)=C1N
- C=C[BH2-]C(=O)C(=[NH2+])/C(N)=N/C: activation energy 291 ± 9 kJ/mol   ΔE = 131 ± 3 kJ/mol

Start: C[C@H]1NCN[C@@H](C)O1
- C/C=N/CNC(C)O: activation energy 249 ± 2 kJ/mol   ΔE = 40 ± 2 kJ/mol
- C=CNCNC(C)O: activation energy 260 ± 2 kJ/mol   ΔE = 76 ± 2 kJ/mol
- C=N[C@H](C)O[C@H](C)N: activation energy 264 ± 2 kJ/mol   ΔE = 69 ± 2 kJ/mol

Start: CN1COC(Cl)OO1
- C=NCOC(Cl)OO: activation energy 238 ± 2 kJ/mol   ΔE = -79 ± 2 kJ/mol